Easiest reactions found, calculated (gas phase, electronic energies; products apart; closed-shell steps only; ±0.014 eV)

**COC1CCOCO1**

| product | barrier (eV) | reaction energy (eV) |
|---|---|---|
| COCOCCC=O | 3.00 | 0.39 |
| CO/C=C/COCO | 3.15 | 0.67 |
| C=CC(OC)OCO | 3.49 | 0.65 |
| CO[C@H]1OCO[C@H]1C | 4.26 | 0.00 |
| C.O=C1CCOCO1 | 4.85 | -0.48 |